Loss of formaldehyde: 11 computed examples (gas phase, no zero-point energy; products apart; closed-shell steps only)

barrier, reaction energy in kcal/mol
- C[C@H](NCO)[C@@H](O)NN → C=O.C[C@H](N)[C@@H](O)NN: 39.6 ± 0.7, 16.5 ± 0.6
- CN(CO)C(O)Cl → C=O.CNC(O)Cl: 42.9 ± 0.5, 19.2 ± 0.5
- COC1(N)C=C(C)C1 → C=O.CC1C=C(N)C1: 45.3 ± 0.6, 12.2 ± 0.6
- CCC1(OC)C=CCO1 → C=O.CCC1=CCCO1: 48.4 ± 0.4, 14.4 ± 0.4
- C=CC(OC)SCCN=S → C/C=C\SCCN=S.C=O: 51.8 ± 2.1, 7.8 ± 2.1
- N#CCCC(N)(C#N)CO → C=O.N#CCCC(N)=C=N: 53.6 ± 0.7, 46.9 ± 0.7
- O=C(CF)C1(Br)CNOCS1 → C=O.N[C@H]1S[C@]1(Br)C(=O)CF: 66.1 ± 0.8, -8.4 ± 0.8
- CC(C)(CC=N)OCN → C=O.CC(C)(N)CC=N: 74.3 ± 0.6, 12.9 ± 0.6
- CNO[C@H](OC)[C@H](C)OC → C=O.CCC(OC)ONC: 90.1 ± 2.1, 10.4 ± 0.7
- CCSCOCCOC → C=O.CCOCSCC: 91.1 ± 2.1, 7.0 ± 0.6
- N#CC(N)(CO)CCO → C=O.CC(N)(C#N)CO: 96.9 ± 0.7, 19.6 ± 0.6